Calculated reactions (electronic energies, gas phase; relative to separate molecules; from a machine-learned potential)

**Cl.O=CCC=O**
  O=CCC(O)Cl   barrier 24.0 ± 0.4 kcal/mol

**C=C1CCC=C(OC)C(=O)S1**
  COC1=C([O-])[S+]=C2CCC1C2   barrier 41.8 ± 0.8 kcal/mol
  C=C1CCC=C=C(O)S1.C=O   barrier 76.6 ± 0.9 kcal/mol